Lowest calculated barriers found (gas phase, no zero-point energy; reactants and products apart; closed-shell steps only)

Reactions of CC1C[SiH2]C1.OC12NN1CS2

| product | barrier (kcal/mol) | reaction energy (kcal/mol) | kind |
|---|---|---|---|
| CC1C[SiH2]N(CSC(=N)O)C1 | 23.8 ± 0.8 | -94.6 ± 0.8 |  |

Reactions of C=N/C(=C\C(S)C=N)CC

| product | barrier (kcal/mol) | reaction energy (kcal/mol) | kind |
|---|---|---|---|
| CCC1=NCN[C@@H]2[C@@H](S)[C@H]12 | 21.2 ± 0.7 | -6.2 ± 0.7 |  |
| CCC(/C=C/S)=N/CC=N | 39.2 ± 2.1 | -3.8 ± 0.7 | [1,5] shift of a group |
| CCC1=NCSC(C=N)C1 | 46.0 ± 0.7 | -22.2 ± 0.7 |  |
| C=C.CN=C=CC(S)C=N | 63.9 ± 0.7 | +34.5 ± 0.7 | loss of ethylene |
| C=N[C@@H](CC)[C@@H]1S[C@@H]1C=N | 64.0 ± 0.7 | -3.4 ± 0.7 |  |

Reactions of C=C(/C=C/S)C(=O)CCC

| product | barrier (kcal/mol) | reaction energy (kcal/mol) | kind |
|---|---|---|---|
| C=C(CC=S)C(=O)CCC | 56.7 ± 0.7 | +1.6 ± 0.7 | [1,3] hydrogen shift |
| CCCC1(O)CC1=C=CS | 77.3 ± 0.7 | +45.8 ± 0.7 |  |

Reactions of CC1=C(P)C1=O.CPC=C=CO

| product | barrier (kcal/mol) | reaction energy (kcal/mol) | kind |
|---|---|---|---|
| CP/C=C(\C=O)[C@@]1(C)C(=O)[C@@H]1P | 21.3 ± 0.8 | -43.6 ± 0.8 | addition |
| CP/C=C(/C=O)C1(O)C(C)=C1P | 21.5 ± 0.8 | -35.4 ± 0.8 | addition |
| CPC=C=COC1(O)C(C)=C1P | 33.1 ± 0.8 | -4.5 ± 0.8 | addition |
| C/C(=C\P)C(=O)P(C)C=C=CO | 35.7 ± 0.8 | -45.5 ± 0.8 |  |
| C=C1C(=O)[C@@]1(P)[C@H](O)/C=C\PC | 37.3 ± 0.9 | -20.8 ± 0.8 | addition |
| C/P=C/C(=C/O)C1(O)C(C)=C1P | 39.5 ± 0.8 | -30.3 ± 0.8 | addition |